Calculated reaction energies (electronic energies, gas phase; reactants and products apart; machine-learned potential, ±0.03 eV)

From ClC1=CC1.OC(=S)C(O)Br

| product | reaction energy (eV) | kind |
|---|---|---|
| O=C(SC1(Cl)CC1)C(O)Br | -2.24 | addition |
| O/C(Br)=C(\O)S[C@H]1C[C@@H]1Cl | -1.40 | addition |
| O[C@@H](Br)[C@H](O)S[C@H]1C=C1Cl | -0.46 | addition |
| O[C@@H](Br)[C@H](O)SC1(Cl)C=C1 | -0.54 | addition |


From CCC(C)CC(=S)ONC

| product | reaction energy (eV) | kind |
|---|---|---|
| C=N.CCC(C)CC(=O)S | -0.87 |  |
| CCC(C)CC(=O)SNC | -1.52 | [1,3] shift of a group |
| CCC(C)CC(=[SH+])O[N-]C | 1.76 | [1,4] hydrogen shift |
| C=N.CCC(C)CC(O)=S | -0.79 |  |
| CC[C@H](C)C[C@@]1(S)ON1C | 0.79 |  |
| CCC(C)/C=C(\S)ONC | 0.69 | [1,3] hydrogen shift |
| C=NO[C@H](S)C[C@H](C)CC | 0.34 |  |